Addition: 10 computed examples (gas phase, no zero-point energy; relative to separate molecules; closed-shell steps only; ±0.8 kcal/mol)

barrier, reaction energy in kcal/mol
B.NCc1ccccn1 → BC1C=NC(CN)=CC1: 11.9, 0.1
BC.COCc1ccccn1 → CBC1C=CCN=C1COC: 30.5, -3.1
BC.C#CCc1ccccn1 → C#CCC1=NCC=CC1BC: 30.9, -4.6
CS(=O)c1ccccn1.F → CS(=O)C1=CC=CC(F)N1: 34.6, 9.2
BC.c1ccncc1 → CBC1C=CCC=N1: 37.0, -1.3
C#CCc1ccccn1.NO → C=C(Cc1ccccn1)ON: 48.0, -32.5
C=COC.Nc1ccccn1 → COCCC1C=CC=NC1=N: 48.7, 7.7
COC(=O)c1ccccn1.CS → COC(=O)C1=CC(SC)CC=N1: 56.6, 9.6
C=COC.c1ccncc1 → C=C(OC)C1C=CCC=N1: 62.4, 7.4
Brc1ccccn1.C=CC(=C)C → C/C=C(\C)Cc1cccnc1Br: 75.0, -23.6